C[Si](C)(Cl)CC1CCC1 with 8 partners: lowest calculated barriers found (gas phase, electronic energies; reactants and products apart; closed-shell steps only; from a machine-learned potential, ±0.03 eV)

- hydrogen bromide → C.C[Si](Cl)(Br)CC1CCC1 (barrier 1.95 eV, reaction energy -1.10 eV)
- boron trifluoride → C[Si](C)(F)Cl.FB(F)CC1CCC1 (barrier 2.02 eV, reaction energy -0.21 eV)
- formaldehyde oxide → C[Si](C)(CC1CCC1)OOCCl (barrier 0.36 eV, reaction energy -1.86 eV)
- methanethiol → CCC/C=C/[Si](C)(C)Cl.CS (barrier 2.73 eV, reaction energy -0.24 eV)
- methanol → CC.C[Si](O)(Cl)CC1CCC1 (barrier 3.94 eV, reaction energy -1.67 eV)
- hydroxylamine → CC1CCC1.C[Si](C)(Cl)NO (barrier 2.58 eV, reaction energy -0.48 eV)
- hydrogen sulfide → C.C[Si](S)(Cl)CC1CCC1 (barrier 2.23 eV, reaction energy -0.69 eV)
- formic acid → C[C@H](O)O[Si@](C)(Cl)CC1CCC1 (barrier 2.53 eV, reaction energy -1.11 eV)